Computed reactions, easiest found (gas phase, electronic energies; relative to separate molecules)

reaction, barrier, reaction energy (kcal/mol)
C=C/C=C/OC.CC(=O)c1cccs1>>CO[C@H]1C=CC[C@H]2C=C(C(C)=O)S[C@H]21  33.7 ± 1.0  -14.8 ± 1.0
C=C/C=C/OC.CC=O>>CO[C@H]1C=CCO[C@H]1C  30.4 ± 0.4  -18.9 ± 0.4
C=C/C=C/OC.O=CCc1ccco1>>CO[C@H]1C=CCO[C@@H]1Cc1ccco1  28.8 ± 0.6  -21.2 ± 0.6
C=C/C=C/OC.O=CCc1ccco1>>C=C[C@H]1[C@H](OC)[C@@]2(CC=O)C=C[C@@H]1O2  30.8 ± 0.6  -6.9 ± 0.6